Loss of ketene, calculated barrier (electronic energies, gas phase; closed-shell steps only; ±0.6 kcal/mol)

barrier in kcal/mol
C#COCC(C)CS | C=C(C)CS.C=C=O | 34.4
CC(=O)C/C=C/C=O | C=C=O.C=CCC=O | 69.4
CC(=O)OCN(C)C[SiH3] | C=C=O.CN(CO)C[SiH3] | 79.9
CC(=O)N/C=C/C=O | C=C=O.N=CCC=O | 82.1
CC(=O)C(C)N(C)CC=O | C=C=O.CCN(C)CC=O | 90.6